Loss of hydrogen sulfide, calculated (gas phase, no zero-point energy; products apart; closed-shell steps only)

barrier, reaction energy in eV
CSCCS → C=CSC.S: 3.19 ± 0.02, +0.83 ± 0.02
CC1(S)CCCS1 → C=C1CCCS1.S: 2.37 ± 0.02, +0.85 ± 0.02
CC1=CSCC1(C)S → Cc1cscc1C.S: 2.00 ± 0.03, +0.09 ± 0.02
CNOC1=CCC1(C)S → C=C1CC=C1ONC.S: 2.85 ± 0.09, +0.99 ± 0.03
N=C(O)S → N=C=O.S: 2.13 ± 0.01, -0.02 ± 0.01
CO[C@@H]1C[C@H](S)C1 → COC1C=CC1.S: 3.27 ± 0.02, +1.18 ± 0.02
CC1(S)CCCS1 → CC1=CCCS1.S: 2.31 ± 0.02, +0.77 ± 0.02
CC[C@H](C)[C@](S)(Br)CC → CC/C(C)=C(/Br)CC.S: 2.81 ± 0.03, +0.72 ± 0.03
C/C=C(\C)C(C)S → C=C/C(C)=C\C.S: 2.87 ± 0.03, +0.82 ± 0.02
CC(=O)ONCS → C=NOC(C)=O.S: 2.40 ± 0.03, +0.67 ± 0.02
CC[C@H](CS)SC[C@H](O)S → C=C(CC)SCC(O)S.S: 3.37 ± 0.03, +0.83 ± 0.03
CNOC1=CCC1(C)S → CNOC1=CC=C1C.S: 3.18 ± 0.09, +2.44 ± 0.03